[1,6] hydrogen shift: 7 computed examples (electronic energies, gas phase; ±0.6 kcal/mol)

(reaction energy, barrier; kcal/mol)
- N#CCCC=[NH2+] → N=CCCC#[NH+]: 15.8, 32.9
- CC(=O)CCC(=[NH2+])C1CC1 → CC(=[OH+])CCC(N)=C1CC1: 39.5, 40.8
- CC(=O)CCC=[NH2+] → CC(=[OH+])CCC=N: 33.1, 42.4
- CC(C)C(=[NH2+])CCC(=O)O → CC(C)C(=N)CCC(O)=[OH+]: 40.0, 43.5
- [NH2+]=CCCCO → N=CCCC[OH2+]: 41.5, 44.0
- C=CCC(=[NH2+])CCC(=O)O → C=CCC(=N)CCC(O)=[OH+]: 41.8, 45.6
- C=CC(=[NH2+])COC(C)=O → C=CC(=N)COC(C)=[OH+]: 33.5, 45.9